Loss of hydrogen fluoride: 6 computed examples (gas phase, no zero-point energy; products apart; closed-shell steps only)

(barrier, reaction energy; kcal/mol)
CCOC(O)(F)COC | CCOC(=O)COC.F | 34 ± 1 | 1 ± 1
CNCOC(C)(F)S | C=C(S)OCNC.F | 53 ± 1 | 21 ± 1
C[C@]1(F)CC[C@@H](N)C1=O | CC1=CCC(N)C1=O.F | 57 ± 1 | 6 ± 1
O=C(F)C1(F)CC=CC1 | F.O=C(F)C1=CC=CC1 | 61 ± 1 | 3 ± 1
CC1(F)CC1 | CC1=CC1.F | 76 ± 1 | 37 ± 1
CC1C=C(F)PC1 | CC1C=C=PC1.F | 92 ± 1 | 59 ± 2